Calculated reactions (gas phase, electronic energies; products apart; machine-learned potential)

C/C(=[N:1]\CN)[CH:2](C)[CH:3]=[NH:4] → C/C([NH:1]CN)=[CH:2]\C.[CH:3]#[N:4] (loss of hydrogen cyanide): broken C2–C3, N4–H5; formed N1–H5; ΔE = 58 ± 3 kJ/mol, activation energy 143 ± 3 kJ/mol

CC(C=N)/C(=N/C[NH2:2])[CH3:1] → CC(C=N)C([N-]C[NH3+:2])=[CH2:1] ([1,5] hydrogen shift): broken C1–H3; formed N2–H3; ΔE = 181 ± 3 kJ/mol, activation energy 187 ± 3 kJ/mol

CC(/[C:1](C)=N/[CH2:2]N)[CH:3]=[NH:4] → C[C@@H]1[C@@:1](C)(/N=[CH:2]\N)[C@@H:3]1[NH2:4] (rearrangement): broken C2–H5; formed C1–C3, N4–H5; ΔE = 17 ± 3 kJ/mol, activation energy 291 ± 3 kJ/mol

CC(/C([CH3:1])=[N:2]/CN)[CH:3]=[NH:4] → CC1C(=[CH2:1])[N:2](CN)[NH:4][CH2:3]1 (rearrangement): broken C1–H5; formed N2–N4, C3–H5; ΔE = 63 ± 3 kJ/mol, activation energy 321 ± 9 kJ/mol

C/C(=N\CN)[CH:1](C)[CH:2]=[NH:3] → C/C(=N\CN)[CH2:1]C.[CH:2]#[N:3] (loss of hydrogen cyanide): broken C1–C2, N3–H4; formed C1–H4; ΔE = 41 ± 3 kJ/mol, activation energy 401 ± 3 kJ/mol